Lowest calculated barriers found (electronic energies, gas phase; machine-learned potential, ±0.02 eV)

Reactant: [NH2+]=C1CC2CO[BH-]1C2
Product: N[C@]12BOC[C@H](C1)C2
Reaction energy: -0.38 eV
Barrier: 0.33 eV

Reactant: [NH2+]=C1CC2CO[BH-]1C2
Product: N=C1CC2C[OH+][BH-]1C2
Reaction energy: +0.63 eV
Barrier: 1.54 eV

Reactant: [NH2+]=C1CC2CO[BH-]1C2
Product: NC1=CC2C[OH+][BH-]1C2
Reaction energy: +0.60 eV
Barrier: 1.76 eV

Reactant: [NH2+]=C1CC2CO[BH-]1C2
Product: NC1CC2C=[O+][BH-]1C2
Reaction energy: +0.40 eV
Barrier: 1.88 eV

Reactant: [NH2+]=C1CC2CO[BH-]1C2
Product: [NH2+]=C1[BH2-]CC(C=O)C1
Reaction energy: +0.79 eV
Barrier: 2.52 eV